Loss of hydrogen bromide, calculated (gas phase, electronic energies; products apart; closed-shell steps only)

barrier, reaction energy in eV
CC1=C(C(C)Br)CC1 | Br.C=CC1=C(C)CC1 | 1.83 ± 0.02 | 0.81 ± 0.03
CC1=C(C(C)Br)CC1 | Br.C/C=C1\CC=C1C | 1.73 ± 0.02 | 0.90 ± 0.03
FC1CCN=C(Br)C1 | Br.FC1C=C=NCC1 | 2.92 ± 0.02 | 2.61 ± 0.02
CC[C@@H](C[SiH3])CN[C@@H](O)Br | Br.CCC(C[SiH3])CNC=O | 1.72 ± 0.03 | -0.06 ± 0.03
C[C@@H](ON(C)C)[C@H](O)[C@@H](O)Br | Br.CC(ON(C)C)/C(O)=C/O | 1.77 ± 0.03 | 0.85 ± 0.03
CCC(C)Br | Br.C=CCC | 2.27 ± 0.02 | 1.05 ± 0.02
C[C@@]1(Br)[C@@H]2C=C[C@@]1(S)CC2 | Br.C=C1[C@@H]2C=C[C@@]1(S)CC2 | 2.43 ± 0.03 | 1.13 ± 0.03
C=NCC(C)(Br)Br | Br.C=N/C=C(/C)Br | 2.30 ± 0.02 | 0.71 ± 0.02
C[C@@H](ON(C)C)[C@H](O)[C@@H](O)Br | Br.C[C@@H](ON(C)C)[C@H](O)C=O | 1.52 ± 0.03 | 0.51 ± 0.03
CC1=C(C(C)Br)CC1 | Br.C=C1CC/C1=C/C | 1.70 ± 0.03 | 0.95 ± 0.03